Isomers by computed energy, kJ/mol (electronic energies, gas phase; best shapes found; from a machine-learned potential, ±3 kJ/mol)

| isomer | energy |
|---|---|
| COC(=N)Cc1ccncc1 | 0 |
| CO/C(N)=C/c1ccncc1 | 30 |
| CO[C@H]1C=C2C=CN=C[C@H]2N1 | 154 |